Lowest calculated barriers found (electronic energies, gas phase; products apart; closed-shell steps only; from a machine-learned potential)

# COC(O)(F)C#N

| product | barrier (eV) | reaction energy (eV) | kind |
|---|---|---|---|
| COC(=O)C#N.F | 1.66 ± 0.02 | -0.08 ± 0.02 | loss of hydrogen fluoride |
| CO.N#CC(=O)F | 1.94 ± 0.02 | +0.58 ± 0.02 | loss of methanol |
| COC(=O)F.[C-]#[NH+] | 2.28 ± 0.02 | +0.51 ± 0.02 |  |
| C=O.N=C=C(O)F | 3.16 ± 0.02 | +2.44 ± 0.02 | loss of formaldehyde |
| C=O.N#CC(=O)F.[H][H] | 3.20 ± 0.02 | +1.84 ± 0.02 |  |

* * *

# CC(C)(F)C(C)(Cl)ON

| product | barrier (eV) | reaction energy (eV) | kind |
|---|---|---|---|
| C=C(ON)C(C)(C)F.Cl | 1.86 ± 0.03 | +0.91 ± 0.03 | loss of hydrogen chloride |
| CC(F)(Cl)C(C)(C)ON | 2.89 ± 0.03 | +0.12 ± 0.03 |  |

* * *

# C=C(C)C(=S)[C@@H](C)[C@H](O)F

| product | barrier (eV) | reaction energy (eV) | kind |
|---|---|---|---|
| C=C(C)C(=S)C(C)C=O.F | 2.04 ± 0.03 | +0.39 ± 0.03 | loss of hydrogen fluoride |
| C[C@@H]1C(=S)[C@@H](C)CO[C@@H]1F | 2.52 ± 0.03 | -0.36 ± 0.03 |  |
| C=C(C)C(=S)CC.O=CF | 3.71 ± 0.03 | +0.28 ± 0.03 |  |

* * *

# CC[C@@H](OC)[C@](N)(F)C(P)=S

| product | barrier (eV) | reaction energy (eV) | kind |
|---|---|---|---|
| CC[C@@H](OC)[C@](N)(F)C(=P)S | 1.64 ± 0.03 | -0.08 ± 0.03 | [1,3] hydrogen shift |
| CCC(OC)C(=N)C(P)=S.F | 1.88 ± 0.03 | +0.42 ± 0.03 | loss of hydrogen fluoride |
| CC[C-](OC)C([NH3+])(F)C(P)=S | 3.31 ± 0.03 | +2.61 ± 0.03 | [1,3] hydrogen shift |

* * *

# C[C@@]1(N=O)N[C@H]1C(=O)Cl

| product | barrier (eV) | reaction energy (eV) | kind |
|---|---|---|---|
| CC1=NOC(C(=O)Cl)N1 | 1.31 ± 0.09 | -1.59 ± 0.03 | [1,3] shift of a group |
| CC1(N=O)NC1=C=O.Cl | 2.61 ± 0.03 | +1.90 ± 0.03 | loss of hydrogen chloride |
| C[C@@]1(N=O)NC(=O)[C@H]1Cl | 2.74 ± 0.03 | -0.59 ± 0.03 |  |

* * *

# CNC[C@@H]1SC[C@H]1C

| product | barrier (eV) | reaction energy (eV) | kind |
|---|---|---|---|
| CN/C=C/C(C)CS | 2.53 ± 0.09 | -0.11 ± 0.02 |  |
| C=CC.CNCC=S | 2.95 ± 0.09 | +1.23 ± 0.03 | retro-[2+2] cycloaddition |
| C=CC(CNC)SC | 4.39 ± 0.02 | +0.22 ± 0.02 |  |